Calculated reactions (gas phase, electronic energies; relative to separate molecules; closed-shell steps only; machine-learned potential)

CCC(C[SH:3])[N:2]=[CH2:1] → CCC1C[S:3][CH2:1][NH:2]1 (rearrangement): broken S3-H4; formed C1-S3, N2-H4; barrier 1.57 ± 0.02 eV

CC[CH:2](N=[CH2:1])[CH2:3][SH:4] → CC/[CH:2]=N/[CH3:1].[CH2:3]=[S:4] (fragmentation): broken C2-C3, S4-H5; formed C1-H5; barrier 1.84 ± 0.02 eV

SC[CH:2](N=[CH2:1])[CH2:3][CH3:4] → SC/[CH:2]=N/[CH3:1].[CH2:3]=[CH2:4] (loss of ethylene): broken C2-C3, C4-H5; formed C1-H5; barrier 2.36 ± 0.02 eV

C=N[CH:1](CC)[CH2:2][SH:3] → C=N[C:1](CC)=[CH2:2].[SH2:3] (loss of hydrogen sulfide): broken C1-H4, C2-S3; formed S3-H4; barrier 3.27 ± 0.02 eV

CCC(C[SH:3])[N:2]=[CH2:1] → CCC1C[S:3][N:2]1[CH3:1] (rearrangement): broken S3-H4; formed C1-H4, N2-S3; barrier 3.62 ± 0.02 eV

---

C/C=C(\Br)C(=O)[O:4][CH2:3][CH2:2][BH2:1] → C/C=C(\Br)C(=O)[O:4][BH2:1].[CH2:2]=[CH2:3] (loss of ethylene): broken B1-C2, C3-O4; formed B1-O4; barrier 0.90 ± 0.03 eV

B[CH2:1][CH2:2][O:3]C(/C(Br)=C/C)=[O:4] → B[CH:1]=[CH2:2].C/C=C(\Br)C(=[O:3])[OH:4] (fragmentation): broken C1-H5, C2-O3; formed O4-H5; barrier 1.52 ± 0.03 eV

BCCOC(/C(Br)=C/[CH3:2])=[O:1] → BCCO/C(=C(\Br)C=[CH2:2])[OH:1] ([1,5] hydrogen shift): broken C2-H3; formed O1-H3; barrier 3.35 ± 0.03 eV

BCC[O:1][C:2](=O)/C(Br)=C/[CH3:3] → BCC[OH:1].O=[C:2]=C(Br)C=[CH2:3] (fragmentation): broken O1-C2, C3-H4; formed O1-H4; barrier 3.95 ± 0.03 eV

BC[CH2:1][O:2][C:3](/C(Br)=C/C)=[O:4] → BC[CH:1]=[O:2].C/C=C(\Br)[C:3][OH:4] (fragmentation): broken C1-H5, O2-C3; formed O4-H5; barrier 4.58 ± 0.03 eV

---

C=N[CH:1]1[CH2:2][P:3](C)[NH:4]1 → C=N[CH:1]=[NH:4].C[P:3]=[CH2:2] (retro-[2+2] cycloaddition): broken C1-C2, P3-N4; barrier 2.48 ± 0.09 eV

C=[N:1][CH:2]1C[P:3](C)[NH:4]1 → C=[N:1][P:3](C)C[CH:2]=[NH:4] (rearrangement): broken N1-C2, P3-N4; formed N1-P3; barrier 2.62 ± 0.02 eV

C=N[CH:1]1[CH2:2][P:3](C)[NH:4]1 → C=N[CH:1]=[CH2:2].C[P:3]=[NH:4] (retro-[2+2] cycloaddition): broken C1-N4, C2-P3; barrier 2.97 ± 0.09 eV

---

CC1(Br)ON=C[PH:1]C1=[O:2] → CC1(Br)ON=C[P:1]=C1[OH:2] ([1,3] hydrogen shift): broken P1-H3; formed O2-H3; barrier 2.21 ± 0.03 eV

CC1(Br)C(=O)[PH:4][CH:3]=[N:2][O:1]1 → CC1(Br)C(=O)[PH:4][O:1]1.[N:2]#[CH:3] (loss of hydrogen cyanide): broken O1-N2, C3-P4; formed O1-P4; barrier 2.35 ± 0.03 eV

O=C1P[CH:4]=N[O:3][C:2]1(Br)[CH3:1] → O=C(P[CH2:4]N=[O:3])[C:2](Br)=[CH2:1] (rearrangement): broken C1-H5, C2-O3; formed C4-H5; barrier 2.82 ± 0.03 eV

C[C:1]1(Br)C(=[O:4])P[CH:3]=N[O:2]1 → C/[C:1](Br)=C1/P[CH:3](N=[O:2])[O:4]1 ([3,3] sigmatropic shift): broken C1-O2; formed C3-O4; barrier 3.24 ± 0.09 eV

---

C/[CH:2]=N/C(=O)Br.CN1OC1(C)[NH2:1] → CN1O[C@]1(C)[NH2+:1][C@@H:2](C)/N=C(\[O-])Br (addition): formed N1-C2; barrier 0.30 ± 0.04 eV

C/[CH:3]=N/C(=O)Br.CN1[O:1][C:2]1(C)N → CN([O:1][CH:3](C)/N=C(\[O-])Br)[C:2](C)=[NH2+] (two become one): broken O1-C2; formed O1-C3; barrier 0.61 ± 0.04 eV

---

O=C(O)CC/[C:1]([OH:2])=[O+:3]/[CH2:4][F:5] → O=C(O)CC[C:1]#[O+:2].[FH:5].[O:3]=[CH2:4] (fragmentation): broken C1-O3, O2-H6, C4-F5; formed F5-H6; barrier 1.98 ± 0.03 eV

OC(CC/[C:1]([OH:2])=[O+:3]/[CH2:4][F:6])=[O:5] → [O:3]=[CH2:4].[OH+]=C(CC[C:1](=[O:2])[F:6])[OH:5] (loss of formaldehyde): broken C1-O3, O2-H7, C4-F6; formed C1-F6, O5-H7; barrier 2.37 ± 0.03 eV

O=C(CC/[C:1](O)=[O+:2]/CF)[OH:3] → FC[OH:2].O=C1CC[C:1](O)=[O+:3]1 (fragmentation): broken C1-O2, O3-H4; formed C1-O3, O2-H4; barrier 2.79 ± 0.03 eV

O=[C:2]([CH2:1]C/C(O)=[O+]/CF)[OH:3] → O=[C:2]=[CH:1]C/C(O)=[O+]/CF.[OH2:3] (loss of water): broken C1-H4, C2-O3; formed O3-H4; barrier 3.59 ± 0.03 eV

O=[C:2]([CH2:1]C/C(O)=[O+]/CF)[OH:3] → O/C(C[CH3:1])=[O+]\CF.O=[C:2]=[O:3] (loss of carbon dioxide): broken C1-C2, O3-H4; formed C1-H4; barrier 4.13 ± 0.03 eV